Isomers, calculated energies in kJ/mol (electronic energies, gas phase; best shapes found; ±3 kJ/mol)

| isomer | energy |
|---|---|
| CBCCN | 0 |
| BCC(C)N | 41 |
| BC(N)CC | 57 |
| C[BH2-]CC=[NH2+] | 71 |

| isomer | energy |
|---|---|
| CC#CP(F)CN(C)NS | 0 |
| CC#CP(F)C[NH+](C)N[S-] | 100 |
| CC1C#P(F)CN(C)NS1 | 127 |

| isomer | energy |
|---|---|
| N=C[C@H](O)[C@@H](N)C(=N)Cl | 0 |
| N[C@H]1C(Cl)=NNC[C@@H]1O | 36 |
| [NH3+]C1C(Cl)=NNC[C-]1O | 328 |

| isomer | energy |
|---|---|
| COCCC(=O)CC(S)Cl | 0 |
| COC/C=C(/O)CC(S)Cl | 51 |
| COCC/C(O)=C/C(S)Cl | 52 |